Calculated reactions, lowest barriers found (electronic energies, gas phase; products apart; closed-shell steps only)

reactant: CC[C@@H]1CC[C@@H](O)O1
product: CCC(O)CCC=O
barrier: 45.1 ± 0.3 kcal/mol
reaction energy: 7.3 ± 0.3 kcal/mol

reactant: CC[C@@H]1CC[C@@H](O)O1
product: CCC1CC=CO1.O
barrier: 66.1 ± 0.3 kcal/mol
reaction energy: 19.0 ± 0.3 kcal/mol

reactant: CC[C@@H]1CC[C@@H](O)O1
product: C/C=C/CCC(O)O
barrier: 67.8 ± 0.3 kcal/mol
reaction energy: 11.0 ± 0.3 kcal/mol

reactant: CC[C@@H]1CC[C@@H](O)O1
product: CC/C=C/CC(O)O
barrier: 80.9 ± 0.3 kcal/mol
reaction energy: 9.8 ± 0.3 kcal/mol

reactant: CC[C@@H]1CC[C@@H](O)O1
product: CCC(CC)OC=O
barrier: 82.0 ± 0.3 kcal/mol
reaction energy: -4.8 ± 0.3 kcal/mol

reactant: CC[C@@H]1CC[C@@H](O)O1
product: CCC(O)C/C=C\O
barrier: 85.5 ± 0.3 kcal/mol
reaction energy: 13.5 ± 0.3 kcal/mol

---

reactant: C=C(CN)[C@@H](C)[C@@H](CC)NO
product: C=C(CN)C(C)C(=N)CC.O
barrier: 74.4 ± 0.8 kcal/mol
reaction energy: -29.3 ± 0.8 kcal/mol

reactant: C=C(CN)[C@@H](C)[C@@H](CC)NO
product: C[C@@H]1[C@@H](CN)C[C@H](C)[C@H]1NO
barrier: 105.9 ± 0.8 kcal/mol
reaction energy: -17.7 ± 0.8 kcal/mol